Computed reactions and their energies (gas phase, electronic energies; products apart; closed-shell steps only; from a machine-learned potential)

Reactant: O=C(O)c1ccno1
Product: N=C=CC(=O)C(=O)O
Reaction energy: -2 ± 1 kcal/mol

Reactant: O=C(O)c1ccno1
Product: O=C=O.c1cnoc1
Reaction energy: -7 ± 1 kcal/mol

Reactant: OCCc1cc([SiH3])no1
Product: O=C(C=C=N[SiH3])CCO
Reaction energy: -19 ± 1 kcal/mol

Reactant: OCCc1cc([SiH3])no1
Product: C=C1CC([SiH3])=NO1.C=O
Reaction energy: +41 ± 1 kcal/mol

Reactant: OCCc1cc([SiH3])no1
Product: O=C(/C=C1\N[SiH2]1)CCO
Reaction energy: -5 ± 1 kcal/mol

Reactant: OCCc1cc([SiH3])no1
Product: OCCC1=CC(=[SiH2])NO1
Reaction energy: +44 ± 1 kcal/mol

Reactant: OCCc1cc([SiH3])no1
Product: C=Cc1cc([SiH3])no1.O
Reaction energy: +11 ± 1 kcal/mol

Reactant: OCCc1cc([SiH3])no1
Product: [SiH3]C1=NOC2(CCO2)C1
Reaction energy: +22 ± 1 kcal/mol

Reactant: OCCc1cc([SiH3])no1
Product: OCCC1C=C2[SiH2]N2O1
Reaction energy: +54 ± 1 kcal/mol

Reactant: OCCc1cc([SiH3])no1
Product: C=O.Cc1cc([SiH3])no1
Reaction energy: +18 ± 1 kcal/mol

Reactant: OCCc1cc([SiH3])no1
Product: OC/C=C1\C=C([SiH3])NO1
Reaction energy: +29 ± 1 kcal/mol

Reactant: C#Cc1cc(P(C)C)no1
Product: C#CC(=O)C=C=NP(C)C
Reaction energy: -11 ± 1 kcal/mol

Reactant: C#Cc1cc(P(C)C)no1
Product: C#Cc1ccno1.C=PC
Reaction energy: +32 ± 1 kcal/mol

Reactant: CC(O)/N=C(/CN=O)N=S
Product: C/C=N/C(CN=O)=N\SO
Reaction energy: -17 ± 2 kcal/mol

Reactant: CC(O)/N=C(/CN=O)N=S
Product: CC1N=C(CN=O)NSO1
Reaction energy: -25 ± 2 kcal/mol